Calculated barriers (electronic energies, gas phase; closed-shell steps only; from a machine-learned potential)

product, barrier (eV)

# COCCC(Cl)NC(C)=O
COCC/C=[NH+]/C(C)=O.[Cl-]	1.33 ± 0.03
COCC/C=N/C(C)=O.Cl	1.71 ± 0.03
COC/C=C\N=C(\C)O.Cl	2.34 ± 0.03
COCC(Cl)CNC(C)=O	2.84 ± 0.03
C=C(O)NC(Cl)CCOC	2.94 ± 0.03
C=C=O.COCCC(N)Cl	3.58 ± 0.03
C.COCCC(Cl)N=C=O	3.91 ± 0.03

# C=CCC([O-])c1ccccc1
C=CCC(O)c1[c-]cccc1	0.92 ± 0.02
C=[C-]CC(O)c1ccccc1	1.10 ± 0.02
c1ccc(C2C[CH-]CO2)cc1	1.11 ± 0.02
C=C[CH-]C(O)c1ccccc1	1.42 ± 0.02
C=CC[C-](O)c1ccccc1	2.20 ± 0.02

# C=C(CC([O-])C(F)(F)F)OC
CO[C-]1COC(C(F)(F)F)C1	1.36 ± 0.03
C=C([CH-]C(O)C(F)(F)F)OC	1.54 ± 0.03
[CH-]=C(CC(O)C(F)(F)F)OC	2.38 ± 0.03
C=C([O-])CC(OC)C(F)(F)F	2.41 ± 0.03
C=C(C[C-](O)C(F)(F)F)OC	2.51 ± 0.04

# CC(C)C(C)(S)PN
C/C(=P/N)C(C)C.S	2.40 ± 0.03
C=C(PN)C(C)C.S	2.47 ± 0.02
C/C(=P\N)C(C)C.S	2.48 ± 0.09
CC(C)=C(C)PN.S	2.52 ± 0.02
CC(=S)PN.CCC	3.17 ± 0.02
CC(S)C(C)(C)PN	3.48 ± 0.02

# C=C(CCl)CC([O-])C#N
C=C(CCl)CC=O.[C-]#N	0.35 ± 0.03
C=C1COC(C#N)C1.[Cl-]	0.43 ± 0.03
C=C([CH-]Cl)CC(O)C#N	0.50 ± 0.03
C=C([CH-]C(O)C#N)CCl	1.68 ± 0.03
C=C(CCl)C[C-](O)C#N	2.30 ± 0.03

# C=CCC([O-])N(C)C
C=[C-]CC(O)N(C)C	1.12 ± 0.02
CN(C)C1C[CH-]CO1	1.24 ± 0.03
C=C[CH-]C(O)N(C)C	1.48 ± 0.02
[CH-]=CCC(O)N(C)C	2.45 ± 0.02

# CCC(Cl)OC
C/C=C\OC.Cl	1.74 ± 0.02
C/C=C/OC.Cl	1.77 ± 0.02
CCC=O.CCl	3.18 ± 0.02
COC(C)CCl	3.21 ± 0.02
C/C=C/Cl.CO	3.40 ± 0.02
C=COC.CCl	4.10 ± 0.02
CO.ClC1CC1	4.81 ± 0.09

# C=CCC([O-])[SiH3]
C=[C-]CC(O)[SiH3]	1.09 ± 0.02
[SiH3]C1C[CH-]CO1	1.16 ± 0.02